Computed reactant, transition state and product (electronic energies, gas phase; ±0.02 eV)

CP(C)(=O)CCCCN → C=P(C)(O)CCCCN ([1,3] hydrogen shift)

Reactant (Å):
C 0.592 0.409 -0.426
C -0.835 -0.109 -0.262
C -1.349 -0.839 -1.503
C -0.527 -2.060 -1.888
P 1.242 1.470 0.887
C 0.126 2.884 0.966
C 0.957 0.575 2.425
O 2.653 1.845 0.674
N -0.533 -3.050 -0.811
H 0.688 0.992 -1.347
H 1.309 -0.412 -0.511
H -1.510 0.722 -0.049
H -0.895 -0.777 0.599
H -1.357 -0.143 -2.346
H -2.377 -1.158 -1.328
H -0.983 -2.522 -2.763
H 0.481 -1.749 -2.184
H 0.153 3.406 0.011
H 0.485 3.560 1.740
H -0.898 2.591 1.192
H 1.571 -0.325 2.425
H -0.090 0.304 2.553
H 1.271 1.204 3.256
H 0.044 -2.741 -0.039
H -0.132 -3.919 -1.133

Transition state (Å), 2.47 eV above it:
C 0.463 0.465 -0.385
C -0.924 -0.177 -0.357
C -1.279 -0.895 -1.657
C -0.321 -2.018 -2.024
P 0.833 1.487 1.051
C 0.029 3.006 1.193
C 0.686 0.445 2.507
O 2.270 2.069 0.927
N -0.276 -3.029 -0.968
H 0.566 1.126 -1.249
H 1.256 -0.282 -0.467
H -1.669 0.597 -0.162
H -0.993 -0.883 0.474
H -1.300 -0.170 -2.474
H -2.283 -1.313 -1.562
H -0.686 -2.504 -2.929
H 0.663 -1.601 -2.267
H -0.467 3.360 0.293
H 1.601 3.078 1.110
H -0.538 3.191 2.099
H 1.424 -0.356 2.462
H -0.313 0.022 2.589
H 0.890 1.059 3.382
H 0.224 -2.679 -0.161
H 0.234 -3.842 -1.284

Product (Å), at +1.56 eV:
C 0.366 0.543 -0.386
C -0.971 -0.191 -0.375
C -1.261 -0.928 -1.681
C -0.243 -2.000 -2.033
P 0.655 1.570 1.068
C -0.361 2.855 1.215
C 0.623 0.526 2.530
O 2.262 1.815 0.855
N -0.188 -3.025 -0.989
H 0.422 1.225 -1.241
H 1.213 -0.137 -0.479
H -1.765 0.531 -0.183
H -1.001 -0.902 0.454
H -1.302 -0.203 -2.499
H -2.244 -1.396 -1.608
H -0.554 -2.489 -2.956
H 0.730 -1.537 -2.233
H -0.657 3.423 0.346
H 2.458 2.730 1.077
H -0.594 3.237 2.198
H 1.432 -0.201 2.484
H -0.334 0.019 2.616
H 0.768 1.155 3.406
H 0.252 -2.659 -0.155
H 0.382 -3.803 -1.292

Changing bonds at start, saddle and product (Å; atoms numbered as listed): C6–H19 1.09, 1.58, 2.83; O8–H19 2.96, 1.22, 0.96


N#C[C@H]1O[C@@H]2N[C@H]12 → N#C/C=C/NC=O

Reactant (Å):
N -2.276 -0.639 2.184
C -1.590 -0.684 1.255
C -0.684 -0.752 0.109
O -0.966 0.310 -0.843
C 0.316 0.866 -0.595
N 1.314 -0.124 -0.979
C 0.699 -0.166 0.374
H -0.709 -1.735 -0.355
H 0.459 1.929 -0.686
H 2.233 0.300 -0.881
H 1.259 -0.153 1.292

Transition state (Å), 1.46 eV above it:
N -2.258 -0.781 2.199
C -1.539 -0.767 1.294
C -0.612 -0.769 0.172
O -0.911 0.440 -0.658
C 0.353 0.878 -0.796
N 1.295 -0.067 -0.821
C 0.820 -0.534 0.549
H -0.753 -1.644 -0.460
H 0.482 1.923 -1.041
H 2.253 0.239 -0.887
H 0.923 0.230 1.325

Product (Å), at -2.54 eV:
N -1.421 -2.374 2.552
C -1.134 -1.641 1.702
C -0.792 -0.738 0.653
O -0.896 1.015 -1.620
C 0.283 1.165 -1.410
N 0.986 0.548 -0.407
C 0.481 -0.326 0.544
H -1.564 -0.414 -0.024
H 0.923 1.821 -2.013
H 1.963 0.773 -0.343
H 1.225 -0.679 1.244

Changing bonds at start, saddle and product (Å; atoms numbered as listed): C3–O4 1.45, 1.50, 2.87; C5–C7 1.47, 2.01, 2.47